Isomers by computed energy, kJ/mol (electronic energies, gas phase; best shapes found)

C[C@@]12CC[C@@](Cl)(SC1)[C@H]2P  0
C=C1CCC(Cl)(CP)SC1  48 ± 3
C=C(CCP)CCC(=S)Cl  122 ± 3
C=C(CS)C/C=C(/Cl)CP  133 ± 3
C=C(CS)CC/C(Cl)=C/P  135 ± 3

---

CC/N=N/C(F)C[SiH3]  0
C/C=N/NC([SiH3])CF  19 ± 2
CC/N=N/C([SiH3])CF  23 ± 2
CCN/N=C(\[SiH3])CF  24 ± 2
CC/N=[N+](\[SiH3])[CH-]CF  93 ± 3

---

CC(=O)/C(C=O)=N\C#N  0
CC1=C(C=O)N(C#N)O1  229 ± 3
CC12OC=C1N(C#N)O2  457 ± 3

---

O=C(F)/C(Cl)=C1/CP=C1F  0
O=C(F)/C(Cl)=C1/C=PC1F  8 ± 3
FC1=C(Cl)[C@@]23CP2[C@@]3(F)O1  103 ± 3
C=PC(F)=C=C(Cl)C(=O)F  105 ± 3
O=C(F)/C(Cl)=C1/[C@@H]2P[C@]12F  150 ± 3
O=C(F)C1(F)C23CP12=C3Cl  237 ± 3

---

CCC1=NC=CCS1  0
C/C=C1\NC=CCS1  30 ± 2
C=C[C@@H]1NC(=S)[C@H]1C  54 ± 2
CC=C=N/C=C\CS  138 ± 2
C[C@@H]1C2=[NH+][CH-][C@H]1CS2  210 ± 2

---

C1#CCC/C=C/C=C\1  0
C=C=C1C=CC1C=C  17 ± 1
C=C[C@]12C=C[C@H]1C=C2  17 ± 1
C=C=C1C=CC12CC2  48 ± 1
C=CC1=C(C=C)C=C1  49 ± 2
C=CC(=C)C1=CC=C1  83 ± 1

---

CC(C)=CC(=O)CCN  0
C=C(C)/C=C(\O)CCN  25 ± 3
CC(C)=C/C(O)=C\CN  52 ± 3
C=C(C)CC1(O)CCN1  63 ± 3

---

CCC(=S)C=C=CC=O  0
CCC(=S)C#CC1CO1  122 ± 3
CCC1=C=C=COCS1  149 ± 3
CCC(=S)C1=C=CCO1  187 ± 9
CCC(S)=C=C=C1CO1  197 ± 3

---

C=C(/C=N\C)C(=O)Cl  0
C=C/C(=N\C)C(=O)Cl  2 ± 2
C/N=C/CC(Cl)=C=O  59 ± 2
C/N=C\CC(Cl)=C=O  75 ± 2
CN1[C@@H]2C[C@@]21C(=O)Cl  153 ± 2

---

C[C@@H]1PO[C@@]1(C=O)CO  0
O=CC1(OP)CCOC1  13 ± 3
C=CC(C=O)(CO)OP  48 ± 3
C[C@@H]1OC[C@@]1(C=O)OP  73 ± 3